Lowest calculated barriers found (gas phase, no zero-point energy; products apart; closed-shell steps only; from a machine-learned potential)

reaction, barrier, reaction energy (kcal/mol)
C/C=C/COS(C)(=O)=O -> C=CC(C)OS(C)(=O)=O | 34.4 ± 0.6 | -0.6 ± 0.6
C/C=C/COS(C)(=O)=O -> C=C=CC.CS(=O)(=O)O | 56.4 ± 0.7 | 26.4 ± 0.7
C/C=C/COS(C)(=O)=O -> C=S(=O)(O)OC/C=C/C | 68.6 ± 0.7 | 48.6 ± 0.6
C/C=C/COS(C)(=O)=O -> C=S1(=O)OCCC(C)O1 | 73.6 ± 0.7 | 35.1 ± 0.6
C/C=C/COS(C)(=O)=O -> C=S1(=O)OCC(CC)O1 | 75.3 ± 0.7 | 37.6 ± 0.6
C/C=C/COS(C)(=O)=O -> C/C=C/C1OS1(C)(=O)O | 78.8 ± 0.6 | 62.9 ± 0.7
CC(=O)C/C=C\CC(=O)OO -> CC1(O)CC=CC=C(OO)O1 | 36.7 ± 0.4 | 15.5 ± 0.5
CC(=O)C/C=C\CC(=O)OO -> CC(=O)C/C=C\C=C=O.OO | 77.4 ± 0.4 | 37.5 ± 0.5
O=S(=O)(O)OC/C=C/CCl -> C=CC(CCl)OS(=O)(=O)O | 32.6 ± 0.7 | -0.3 ± 0.7
O=S(=O)(O)OC/C=C/CCl -> O=S(=O)([O-])[OH+]C/C=C/CCl | 37.5 ± 0.7 | 14.1 ± 0.7
O=S(=O)(O)OC/C=C/CCl -> O=S1(=O)OCC(CCCl)O1 | 49.5 ± 0.7 | -6.8 ± 0.7
O=S(=O)(O)OC/C=C/CCl -> C=C/C=C\OS(=O)(=O)O.Cl | 63.4 ± 0.7 | 16.7 ± 0.7
CP(C)(=O)C/C=C\Cc1ccccc1 -> CP(C)(=O)/C=C/CCc1ccccc1 | 93.0 ± 1.0 | 1.1 ± 1.0
C/C=C/CN=[N+]=[N-] -> C=CC(C)N=[N+]=[N-] | 24.6 ± 0.5 | -0.2 ± 0.5
C/C=C/CN=[N+]=[N-] -> C/C=C/C=N.N#N | 40.9 ± 2.1 | -55.1 ± 0.5
C/C=C/CN=[N+]=[N-] -> C/C=C/C=N/N=N | 56.8 ± 0.5 | 5.7 ± 0.5
C/C=C/CN=[N+]=[N-] -> C=C=CC.[N-]=[N+]=N | 56.8 ± 0.5 | 30.0 ± 0.5
CSC/C=C/CC(=O)N=[N+]=[N-] -> CSC/C=C/Cc1nnno1 | 20.2 ± 0.8 | 14.1 ± 0.8
CSC/C=C/CC(=O)N=[N+]=[N-] -> CSC/C=C/CN=C=O.N#N | 29.1 ± 0.8 | -49.6 ± 0.8
CSC/C=C/CC(=O)N=[N+]=[N-] -> C=CCCC(=O)N=[N+]=[N-].C=S | 45.6 ± 0.8 | 28.2 ± 0.8
CSC/C=C/CC(=O)N=[N+]=[N-] -> CSC[C@H]1N=NN2C(=O)C[C@H]12 | 47.1 ± 0.8 | 7.9 ± 0.8
CSC/C=C/CC(=O)N=[N+]=[N-] -> CSC/C=C/C1NN=NC1=O | 68.9 ± 0.8 | 4.6 ± 0.8
COP(=O)(C/C=C/CF)OC -> COP(O)(=C/C=C/CF)OC | 60.3 ± 0.8 | 35.6 ± 0.8
COP(=O)(C/C=C/CF)OC -> C=CC(F)CP(=O)(OC)OC | 62.4 ± 0.8 | -0.5 ± 0.8
COP(=O)(C/C=C/CF)OC -> COP1(O)(OC)CC=C1CF | 62.9 ± 0.8 | 43.8 ± 0.8
COP(=O)(C/C=C/CF)OC -> COP1(O)(OC)C/C1=C/CF | 73.1 ± 0.8 | 66.7 ± 0.8
COP(=O)(C/C=C/CF)OC -> CO.CO/[P+]([O-])=C/C=C/CF | 76.1 ± 0.8 | 65.8 ± 0.8
CC(=O)C/C=C/CO[N+](=O)[O-] -> C=CC(CC(C)=O)O[N+](=O)[O-] | 36.5 ± 0.8 | -0.8 ± 0.8
CC(=O)C/C=C/CO[N+](=O)[O-] -> CC(=O)C/C=C/C=O.O=NO | 44.5 ± 0.8 | -22.1 ± 0.8
CC(=O)C/C=C/CO[N+](=O)[O-] -> C=C=CCC(C)=O.O=[N+]([O-])O | 64.1 ± 0.8 | 27.4 ± 0.8
CC(C)C/C=C/COO -> CC(C)C[C@H]1O[C@@H]1CO | 46.2 ± 2.0 | -50.2 ± 0.4
CC(C)C/C=C/COO -> CC(C)CCC1COO1 | 67.0 ± 0.4 | 5.7 ± 0.4
CSC/C=C/CN=[N+]=[N-] -> C=CC(CSC)N=[N+]=[N-] | 26.6 ± 0.6 | -0.6 ± 0.6
CSC/C=C/CN=[N+]=[N-] -> CSC[C@H]1[C@@H]2CN12.N#N | 40.6 ± 0.6 | -22.2 ± 0.6
CSC/C=C/CN=[N+]=[N-] -> C=CCCN=[N+]=[N-].C=S | 44.4 ± 0.6 | 26.6 ± 0.6
CSC/C=C/CN=[N+]=[N-] -> CSC/C=C/C=N\N=N | 63.4 ± 0.6 | 8.4 ± 0.6
CSC/C=C/CN=[N+]=[N-] -> CSC[C@H]1C[C@@H]1N=[N+]=[N-] | 63.6 ± 0.7 | 5.9 ± 0.6
C/C=C/CON=O -> C/C=C/C=O.N=O | 37.6 ± 0.5 | 8.1 ± 2.1
C/C=C/CON=O -> C[C@H](N=O)[C@@H]1CO1 | 45.5 ± 0.5 | 6.9 ± 0.5
C/C=C/CON=O -> C=CC(C)ON=O | 45.6 ± 0.5 | -0.6 ± 0.5
C/C=C/CON=O -> C/C(=C/CO)N=O | 63.9 ± 0.5 | -8.2 ± 0.5
C/C=C/CON=O -> C[C@H]1OC[C@H]1N=O | 64.4 ± 0.5 | 4.9 ± 0.5
C/C=C/COP(=O)(O)O -> C=CC(C)OP(=O)(O)O | 33.8 ± 0.6 | -0.4 ± 0.6